Partners for COCCN: lowest calculated barriers found (gas phase, no zero-point energy; reactants and products apart; closed-shell steps only; from a machine-learned potential)

| partner | products | barrier (eV) | reaction energy (eV) |
|---|---|---|---|
| acetic acid | COCCNC(C)=O.O | 1.85 ± 0.03 | -0.24 ± 0.03 |
| 1,3-butadiene | C=CCCNCCOC | 2.21 ± 0.03 | -0.57 ± 0.03 |
| hydrogen fluoride | CO.NCCF | 2.71 ± 0.02 | +0.17 ± 0.02 |
| ethanol | CCOC.NCCO | 3.32 ± 0.02 | -0.08 ± 0.02 |
| ammonia | CN.NCCO | 3.43 ± 0.02 | -0.02 ± 0.02 |
| methylenetrimethylphosphorane | COCCCP(C)(C)(C)N | 3.50 ± 0.04 | -0.68 ± 0.03 |